Calculated reaction energies (gas phase, electronic energies; products apart; machine-learned potential, ±0.8 kcal/mol)

reactant: C=C(N)[C@](C)(N)[C@@](C)(N)OC
product: C=C(N)C(C)(N)C(C)=N.CO
reaction energy: 12 kcal/mol

reactant: C=C(N)[C@](C)(N)[C@@](C)(N)OC
product: CO[C@@]1(N)CC[C@@H](N)[C@]1(C)N
reaction energy: -11 kcal/mol